Calculated reactions, lowest barriers found (gas phase, electronic energies; reactants and products apart; closed-shell steps only)

reaction, barrier, reaction energy (kJ/mol)
C=C(N)COP.O=C=C1SC1Cl>>NC(COP)CC(=O)C1=C(Cl)S1,141 ± 4,-33 ± 4
C=C(N)COP.O=C=C1SC1Cl>>[NH2+]=C(COP)CC(=C=O)C([S-])Cl,153 ± 10,-34 ± 4
C/N=N/C(C)=C\C(C)O>>C=NN/C(C)=C\C(C)O,276 ± 3,-4 ± 3
C/N=N/C(C)=C\C(C)O>>C=C/C=C(C)\N=N\C.O,305 ± 3,+44 ± 3
C/N=N/C(C)=C\C(C)O>>C/N=N/[C@@H](C)[C@@H]1O[C@H]1C,307 ± 3,+55 ± 3
C/N=N/C(C)=C\C(C)O>>CC=C=C(C)/N=N/C.O,320 ± 3,+110 ± 3
C/N=N/C(C)=C\C(C)O>>C=C(C)/N=N/C.CC=O,370 ± 3,+62 ± 3
C/N=N/C(C)=C\C(C)O>>C=C(/C=C\C)/N=N/C.O,373 ± 3,+77 ± 3
C#CC(/N=C\P)=C(\C)N>>C=C=C([N-]C=P)C(C)=[NH2+],121 ± 3,+80 ± 3
CN[C@@H](S)O[C@H](C)CO>>C[NH2+][C@@H]([S-])O[C@H](C)CO,136 ± 3,+53 ± 3
C[C@@]1(Cl)OOOC[SiH2][C@@H]1Cl>>C=O.C[C@@]1(Cl)OO[SiH2][C@@H]1Cl,95 ± 3,-237 ± 3
C[C@@]1(Cl)OOOC[SiH2][C@@H]1Cl>>C[C@@](Cl)([OH+][O-])[C@@H](Cl)[SiH2]C=O,119 ± 3,+12 ± 3
C[C@@]1(Cl)OOOC[SiH2][C@@H]1Cl>>CC(=O)C(Cl)[SiH2]COOCl,147 ± 9,-54 ± 3
NN1CC=C1F.PCC1C=C1>>NN1C=C[C@@]1(F)[C@@H]1C[C@H]1CP,117 ± 3,-238 ± 3